Easiest reactions found, calculated (gas phase, electronic energies; reactants and products apart; closed-shell steps only; machine-learned potential)

CCCN(O)/C(=N\O)OCC

| product | barrier (eV) | reaction energy (eV) |
|---|---|---|
| CCC/N=C(/N=O)OCC.O | 1.56 ± 0.10 | -0.20 ± 0.09 |
| CCC.CCO/C(N=O)=N\O | 2.97 ± 0.09 | 1.26 ± 0.09 |
| CCCN1OC1(NO)OCC | 3.36 ± 0.03 | 0.57 ± 0.03 |

---

CC1[SiH2]C1=N.PCC1C=NO1

| product | barrier (eV) | reaction energy (eV) |
|---|---|---|
| C[C@@H]1C(=N)[Si@H]1O[C@H](C=N)CP | 2.70 ± 0.04 | -3.77 ± 0.03 |

---

NC(Cl)C1=CO1.NOC(N)=C=S

| product | barrier (eV) | reaction energy (eV) |
|---|---|---|
| NOC(=[NH2+])C(=S)/C=C(\[O-])C(N)Cl | -0.04 ± 0.10 | -5.15 ± 0.04 |

---

CS[Si](C)(CCl)C(C)C

| product | barrier (eV) | reaction energy (eV) |
|---|---|---|
| CS[Si](C)(Cl)CC(C)C | 2.75 ± 0.03 | -1.52 ± 0.03 |
| C=S.CC(C)[SiH](C)CCl | 3.31 ± 0.03 | 2.24 ± 0.03 |
| CC[Si](Cl)(SC)C(C)C | 3.65 ± 0.03 | -1.34 ± 0.03 |
| C.C=C[Si](C)(CCl)SC | 3.94 ± 0.09 | 0.90 ± 0.03 |
| C=[Si](SC)C(C)C.CCl | 4.00 ± 0.03 | 2.26 ± 0.03 |
| CCl.CS[Si](C)=C(C)C | 4.12 ± 0.03 | 2.26 ± 0.03 |